Isomers, calculated energies in kcal/mol (gas phase, no zero-point energy; best shapes found)

isomer,energy
CC[C@@H](N)[C@H](N)C(C)=O,0
CCC(N)/C(N)=C(/C)O,12 ± 1
CC[C@@H](N)[C@@H]1N[C@]1(C)O,20 ± 1
CCC([NH3+])/C(N)=C(\C)[O-],40 ± 1

isomer,energy
C/C=C1/OC(C)=NC1=S,0
CC1=NC(=S)C2(CC2)O1,9 ± 2
C=C1N=C([S-])C(CC)=[O+]1,26 ± 2
C=C=NC(=S)C(=O)CC,31 ± 2